Calculated reaction energies (gas phase, no zero-point energy; machine-learned potential, ±0.8 kcal/mol)

reaction, reaction energy (kcal/mol)
C[C@@H]1C[C@H](C)[C@@H]([SiH3])N(C)[C@@H]1C>>CC1CC(C)C([SiH2-])[NH+](C)C1C  39